[4+2] cycloaddition: 12 computed examples (gas phase, electronic energies; relative to separate molecules; closed-shell steps only; machine-learned potential, ±4 kJ/mol)

barrier in kJ/mol
- C#CCC1=CC(=O)NC1=O.C1=CCC=C1 → C#CC[C@]12C(=O)NC(=O)[C@H]1[C@@H]1C=C[C@H]2C1: 57
- C=C/C=C/OC.O=C1C=C(Cl)C(=O)N1 → CO[C@H]1C=CC[C@]2(Cl)C(=O)NC(=O)[C@H]12: 72
- C=CC(=C)OC.C=CC1=CC(=O)NC1=O → C=C[C@]1(OC)CCC=C2C(=O)NC(=O)[C@H]21: 89
- O=C1C=C(F)C(=O)N1.c1ccncc1 → O=C1NC(=O)[C@]2(F)[C@H]3C=C[C@H](N=C3)[C@H]12: 108
- N=C=NCCl.Oc1ccccc1 → N=C1[C@@H]2C=C[C@@](O)(C=C2)N1CCl: 172
- C=CC(=C)C.O=C1C=C(C(=O)O)C(=O)N1 → C=C(C)[C@H]1C[C@@H]2C(=O)NC(=C2C(=O)O)O1: 221
- C=CC=C.CC(=O)C1=CC(=O)NC1=O → C=C[C@H]1C[C@@H]2C(=O)NC(=C2C(C)=O)O1: 244
- C=CC=C.O=C1C=CC(=O)N1 → C=C[C@H]1C[C@H]2C=C(NC2=O)O1: 258
- C=CC=C.O=C1C=C(F)C(=O)N1 → C=C[C@H]1COC2=C(F)[C@@H]1C(=O)N2: 268
- C=COC.O=C1C=C(F)C(=O)N1 → CO[C@H]1COC2=C(F)[C@H]1C(=O)N2: 285
- C=C/C=C\OC.O=C1C=CC(=O)N1 → C=C[C@H]1OC2=C[C@@H](C(=O)N2)[C@H]1OC: 285
- C=CC=C.O=C1C=C(CO)C(=O)N1 → C=C[C@H]1COC2=C(CO)[C@H]1C(=O)N2: 300